Calculated reaction path (gas phase, electronic energies; from a machine-learned potential, ±0.6 kcal/mol)

CCO[SiH2]N(C)C#N → CCO[SiH2]N=C=NC ([1,3] shift of a group)

Reactant (Å):
C -1.69 0.75 1.17
C -0.34 1.44 1.25
O 0.70 0.50 1.49
Si 1.63 -0.13 0.31
N 0.76 -1.07 -0.87
C 0.24 -0.52 -2.13
C 0.36 -2.31 -0.57
N 0.01 -3.39 -0.32
H -2.48 1.48 1.03
H -1.88 0.20 2.09
H -1.72 0.04 0.34
H -0.32 2.15 2.07
H -0.14 2.00 0.32
H 2.58 -1.01 0.98
H 2.22 0.94 -0.50
H -0.84 -0.36 -2.07
H 0.73 0.43 -2.32
H 0.45 -1.20 -2.95

Transition state (Å), 49.0 kcal/mol above it:
C -1.79 0.89 1.07
C -0.51 1.38 1.70
O 0.49 0.36 1.75
Si 1.21 -0.25 0.43
N 1.28 -1.48 -1.33
C 0.78 -0.93 -2.59
C 0.43 -1.94 -0.47
N -0.11 -2.09 0.59
H -2.55 1.67 1.12
H -2.16 0.01 1.59
H -1.64 0.63 0.02
H -0.67 1.69 2.73
H -0.12 2.24 1.15
H 2.48 -0.80 0.88
H 1.11 0.86 -0.53
H -0.30 -0.77 -2.59
H 1.28 0.02 -2.77
H 1.04 -1.61 -3.41

Product (Å), at -0.8 kcal/mol:
C -2.05 0.52 2.05
C -0.79 1.35 2.17
O 0.36 0.51 2.20
Si 1.31 0.28 0.91
N 0.87 -1.79 -2.37
C 0.94 -1.39 -3.76
C 0.69 -1.12 -1.38
N 0.46 -0.56 -0.32
H -2.92 1.17 2.06
H -2.13 -0.17 2.89
H -2.05 -0.05 1.13
H -0.79 1.92 3.09
H -0.72 2.05 1.34
H 2.46 -0.51 1.37
H 1.72 1.58 0.34
H -0.05 -1.14 -4.14
H 1.59 -0.52 -3.89
H 1.34 -2.21 -4.34

Changing bonds at start, saddle and product (Å; atoms numbered as listed): Si4–N5 1.74, 2.15, 3.90; Si4–N8 3.69, 2.27, 1.72


O=C=N/N=C/CCO → N#CCCO.N#CO

Reactant (Å):
O -4.71 0.56 0.98
C -3.54 0.55 0.94
N -2.33 0.72 0.96
N -1.40 -0.26 0.61
C -0.21 0.18 0.64
C 0.92 -0.73 0.30
C 1.85 -0.11 -0.72
O 1.09 0.11 -1.90
H -0.00 1.21 0.91
H 1.50 -0.93 1.21
H 0.52 -1.68 -0.06
H 2.25 0.83 -0.34
H 2.68 -0.79 -0.92
H 1.66 0.47 -2.58

Transition state (Å), 45.7 kcal/mol above it:
O -1.98 1.41 0.66
C -2.69 0.53 1.12
N -3.10 -0.51 1.54
N -1.10 -1.35 1.16
C -0.35 -0.52 0.70
C 1.11 -0.58 0.30
C 1.39 0.34 -0.87
O 0.58 -0.11 -1.94
H -0.87 0.59 0.54
H 1.69 -0.27 1.16
H 1.36 -1.61 0.05
H 1.14 1.37 -0.60
H 2.45 0.29 -1.12
H 0.64 0.52 -2.66

Product (Å), at -13.6 kcal/mol:
O -3.46 1.13 1.12
C -4.08 0.17 1.71
N -4.68 -0.66 2.25
N -0.90 0.32 0.60
C 0.16 -0.10 0.39
C 1.50 -0.61 0.14
C 2.17 0.12 -1.02
O 1.42 -0.20 -2.17
H -2.53 0.86 0.92
H 2.09 -0.48 1.05
H 1.43 -1.67 -0.08
H 2.18 1.19 -0.83
H 3.20 -0.24 -1.09
H 1.77 0.29 -2.92

Changing bonds at start, saddle and product (Å; atoms numbered as listed): N3–N4 1.40, 2.20, 4.24; C5–H9 1.09, 1.24, 2.90; O1–H9 4.75, 1.38, 0.99


BrC1=C[C@@H]2N[C@H]12 → Brc1cc[nH]c1 (ring opening)

Reactant (Å):
Br -2.13 1.83 0.65
C -0.93 0.52 0.10
C -0.78 -0.79 0.39
C 0.56 -0.82 -0.34
N 1.50 0.17 0.22
C 0.40 0.63 -0.63
H -1.29 -1.48 1.03
H 0.94 -1.58 -1.00
H 1.30 0.35 1.20
H 0.61 1.17 -1.54

Transition state (Å), 32.7 kcal/mol above it:
Br -2.30 1.69 0.35
C -0.85 0.53 0.14
C -0.75 -0.78 0.45
C 0.63 -1.10 -0.07
N 1.49 0.06 0.05
C 0.45 0.95 -0.41
H -1.47 -1.45 0.89
H 0.72 -1.64 -1.00
H 1.69 0.24 1.03
H 0.57 1.50 -1.33

Product (Å), at -68.8 kcal/mol:
Br -2.46 1.63 0.11
C -0.90 0.60 0.04
C -0.82 -0.80 0.21
C 0.51 -1.13 0.09
N 1.21 0.02 -0.14
C 0.36 1.09 -0.17
H -1.64 -1.48 0.40
H 1.00 -2.09 0.15
H 2.20 0.07 -0.27
H 0.71 2.09 -0.34

Changing bonds at start, saddle and product (Å; atoms numbered as listed): C4–C6 1.49, 2.08, 2.24